Calculated relative energies of isomers, kJ/mol (gas phase, no zero-point energy; best shapes found; from a machine-learned potential, ±2 kJ/mol)

isomer,energy
C=CCCNBC,0
BNC(C)CC=C,31
C=CCC1[NH2+][BH-]1C,109
C=CC/C=[NH+]/[BH2-]C,135

isomer,energy
[CH]N(CC=O)C[SiH2]O,0
O=CCNC[SiH2]C=O,13
O=CCN1C[SiH2]C1O,33
O=CC[NH+]1C[SiH-]C1O,152
O=CC/[N+](=C/O)C[SiH2-],173

isomer,energy
CCC(C)(CS)C(N)=O,0
CCC(C)(CS)C(=N)O,48
CC[C@]1(C)CS[C@@]1(N)O,90

isomer,energy
C#CC(C)(C)C(C)NC=O,0
C=C1C[C@]1(C)[C@@H](C)NC=O,22
C#CC(C)(C)C(C)/N=C/O,51

isomer,energy
O=C1CCC(Br)O1,0
O=C1CC(Br)CO1,11
O=CCCC(=O)Br,49
OC1=CCC(Br)O1,101

isomer,energy
C[C@]12C[C@H]1NCC2=O,0
CC1CC=[NH+]C=C1[O-],16
C[C@]12C[C@H]1NC=C2O,54
C[C@]12C[C@H]1N1C[C@@]12O,172
C[C@]12[CH-][C@H]1[NH2+]CC2=O,266

isomer,energy
NCC(=O)CON,0
N=C(CO)CON,20
NO/C=C(\N)CO,37
NOC/C(N)=C\O,46
NOCC1(N)CO1,79

isomer,energy
CC/C=C/PCC(=O)[SiH3],0
C/C=C/[C@H]1O[C@H]([SiH3])CP1,3
C/C=C/C=P/CC(O)[SiH3],24
C/C=C/C=P\CC(O)[SiH3],31

isomer,energy
C/C(SCCl)=C(/C)C(=N)O,0
C/C(SCCl)=C(\C)C(=N)O,7
C=C(SCCl)C(C)C(=N)O,16
C=C(SCCl)/C(C)=C(\N)O,41
CC1=C(SCCl)CC1(N)O,70
C=C(SCCl)/C(C)=C(\[NH3+])[O-],113

isomer,energy
C=C1C(=C(C)C)CCP1N,0
C=C(C)C(=C)C(=C)P(C)N,62
C=C(C)C(=C)C(C)=P(C)=N,143